Calculated relative energies of isomers, kcal/mol (gas phase, electronic energies; best shapes found)

isomer,energy
C=NC1=CC=C(C)C1C=O,0
CC#CCC1=NCOC=C1,20 ± 1
CC#CC/C(C=C=O)=N/C,26 ± 1
C=N/C(=C\C=O)CC#CC,30 ± 1
C=NC12C=COC(C)=C1C2,44 ± 1
CC#C[C@H]1/C(=N\C)[C@@H]1C=O,50 ± 1
C=[NH+]C(=C\C#CC)/C=C/[O-],64 ± 2

isomer,energy
C=CCC1CBSN1,0
C1[BH-]2C3CC1N[S+]2C3,4 ± 1
NSCC1BC=CC1,15 ± 1
N[S+]1CC2C=CC[BH-]21,18 ± 1